Computed reactions and their energies (gas phase, no zero-point energy; relative to separate molecules; from a machine-learned potential, ±0.7 kcal/mol)

reactant: C=C/C=C/OC.O=C=CF
product: CO/C=C/[C@@H]1CC(=O)[C@@H]1F
reaction energy: -35.6 kcal/mol

reactant: C=C/C=C/OC.O=C=CF
product: C=C[C@@H]1[C@H](F)C(=O)[C@H]1OC
reaction energy: -29.9 kcal/mol

reactant: C=C/C=C/OC.O=C=CF
product: CO/C=C/[C@@H]1C[C@@H](F)C1=O
reaction energy: -35.4 kcal/mol

reactant: C=C/C=C/OC.O=C=CF
product: C=CCC(OC)OC#CF
reaction energy: 19.6 kcal/mol

reactant: C=C/C=C/OC.O=C=Cc1ccccc1
product: CO/C=C/[C@@H]1C[C@H]2C=C[C@]1(C=C=O)C=C2
reaction energy: 8.4 kcal/mol